Computed activation energies (gas phase, no zero-point energy; relative to separate molecules; from a machine-learned potential)

{"reactant": "C=NC(C)C=S.CNN=C=O", "reactions_kj_mol": [{"product": "C/N=N/C(=O)CNC(C)C=S", "barrier": 105, "error": 3, "type": "addition"}, {"product": "CNNC(=O)C/N=C(/C)C=S", "barrier": 153, "error": 3, "type": "addition"}, {"product": "CNN(C=O)C/N=C(\\C)C=S", "barrier": 214, "error": 3, "type": "addition"}]}

* * *

{"reactant": "N#C/N=C1\\CN2CC1C2", "reactions_kj_mol": [{"product": "C=[N+]1CC=C([N-]C#N)C1", "barrier": 136, "error": 3, "type": "ring opening"}, {"product": "N#CN1[C@H]2C3CN(C3)[C@H]21", "barrier": 320, "error": 9}, {"product": "N#CNC1=C2CN(C2)C1", "barrier": 371, "error": 3, "type": "[1,3] hydrogen shift"}]}